Calculated start, saddle point and product (gas phase, electronic energies; from a machine-learned potential, ±2 kJ/mol)

C[BH2-]C(C#[O+])C(C)C → BC(C(C)=O)C(C)C ([1,3] shift of a group)

21
reactant, positions in Å
C 0.65 0.13 0.35
C 0.81 1.47 0.55
O 0.87 2.61 0.62
C -0.38 -0.57 1.24
C -1.67 0.22 1.36
C -0.64 -1.98 0.73
H 1.62 -0.36 0.26
H 0.06 -0.65 2.24
H -2.14 0.33 0.38
H -2.37 -0.29 2.02
H -1.51 1.22 1.76
H -1.25 -2.52 1.45
H -1.17 -1.95 -0.22
H 0.29 -2.53 0.58
C 1.48 1.01 -2.18
B 0.20 0.42 -1.42
H 2.37 0.38 -2.08
H 1.26 1.05 -3.25
H 1.76 2.03 -1.90
H -0.76 1.15 -1.39
H -0.07 -0.72 -1.70

21
transition state, 81 kJ/mol above the reactant
C 0.55 -0.14 0.07
C 0.96 1.21 0.06
O 0.91 2.25 0.59
C -0.37 -0.64 1.17
C -1.63 0.22 1.30
C -0.74 -2.09 0.88
H 1.39 -0.79 -0.15
H 0.17 -0.60 2.12
H -2.22 0.17 0.38
H -2.24 -0.14 2.12
H -1.39 1.26 1.49
H -1.39 -2.48 1.66
H -1.26 -2.17 -0.08
H 0.15 -2.72 0.83
C 1.57 1.43 -1.77
B 0.09 0.37 -1.48
H 2.58 1.19 -1.42
H 1.52 1.03 -2.78
H 1.43 2.51 -1.79
H -0.85 1.10 -1.53
H 0.16 -0.51 -2.28

21
product, -68 kJ/mol relative to the reactant
C 0.29 0.04 -0.34
C 0.91 1.40 -0.08
O 0.56 2.08 0.86
C -0.39 -0.57 0.90
C -1.78 0.00 1.12
C -0.44 -2.09 0.80
H 1.13 -0.61 -0.65
H 0.22 -0.30 1.76
H -2.45 -0.27 0.30
H -2.22 -0.39 2.04
H -1.75 1.09 1.20
H -0.91 -2.52 1.69
H -1.04 -2.40 -0.07
H 0.55 -2.52 0.70
C 2.00 1.85 -1.01
B -0.52 -0.03 -1.68
H 2.88 1.22 -0.87
H 1.70 1.76 -2.05
H 2.26 2.88 -0.79
H -0.22 0.66 -2.60
H -1.38 -0.83 -1.81

Bond lengths, start to saddle to product (Å; atoms in order): C15–B16 1.61, 1.85, 3.21; C2–C15 2.85, 1.94, 1.51